Calculated start, saddle point and product (gas phase, no zero-point energy; ±0.6 kcal/mol)

O=C=C=C(Cl)C(O)=C=O → O=C=C1C(=O)C(O)=C1Cl (ring closure (ring of 4))

10
reactant, positions in Å
O 3.35 1.20 -1.12
C 2.30 0.80 -0.82
C 1.15 0.24 -0.63
C 0.12 0.36 0.23
Cl 0.07 1.54 1.53
C -1.05 -0.44 0.18
O -2.13 -0.36 1.02
C -1.08 -1.37 -0.80
O -1.11 -2.17 -1.63
H -1.93 0.33 1.66

10
transition state, 4.3 kcal/mol above the reactant
O 3.23 0.88 -1.38
C 2.18 0.60 -0.95
C 1.01 0.19 -0.57
C 0.08 0.48 0.39
Cl 0.14 1.67 1.63
C -1.03 -0.34 0.27
O -2.18 -0.44 0.98
C -0.73 -1.16 -0.81
O -0.86 -1.98 -1.61
H -2.15 0.22 1.68

10
product, -12.6 kcal/mol relative to the reactant
O 3.02 0.54 -1.60
C 1.99 0.35 -1.09
C 0.83 0.10 -0.55
C 0.01 0.61 0.58
Cl 0.27 1.83 1.71
C -1.02 -0.25 0.37
O -2.21 -0.51 0.92
C -0.32 -0.87 -0.80
O -0.54 -1.74 -1.58
H -2.35 0.08 1.67

Bond lengths, start to saddle to product (Å; atoms in order): C3–C8 2.75, 2.22, 1.53


C/C=C1/CCC1(F)CC → C/C=C1/CC/C1=C/C.F (loss of hydrogen fluoride)

22
reactant, positions in Å
C -2.41 0.34 -0.73
C -1.42 -0.77 -0.92
C -0.25 -0.87 -0.29
C 0.80 -1.97 -0.20
C 1.15 -1.41 1.21
C 0.42 -0.11 0.84
F -0.44 0.38 1.82
C 1.34 1.01 0.41
C 0.61 2.19 -0.23
H -2.07 1.04 0.02
H -3.37 -0.06 -0.41
H -2.57 0.87 -1.66
H -1.68 -1.56 -1.62
H 0.44 -2.99 -0.25
H 1.61 -1.83 -0.91
H 0.60 -1.94 1.99
H 2.20 -1.32 1.48
H 2.07 0.60 -0.29
H 1.89 1.34 1.30
H 0.09 1.87 -1.13
H -0.12 2.61 0.46
H 1.32 2.97 -0.50

22
transition state, 61.1 kcal/mol above the reactant
C -2.31 0.62 -0.37
C -1.56 -0.62 -0.73
C -0.32 -0.91 -0.34
C 0.52 -2.18 -0.32
C 1.34 -1.55 0.84
C 0.71 -0.23 0.46
F -0.29 0.35 2.19
C 1.28 1.05 0.43
C 0.83 2.09 -0.58
H -1.86 1.10 0.49
H -3.34 0.36 -0.11
H -2.36 1.31 -1.21
H -2.09 -1.38 -1.31
H -0.02 -3.10 -0.09
H 1.11 -2.32 -1.23
H 0.99 -1.88 1.81
H 2.43 -1.58 0.78
H 2.34 1.06 0.69
H 0.64 1.11 1.49
H 1.00 1.75 -1.60
H -0.23 2.32 -0.47
H 1.39 3.01 -0.44

22
product, +10.8 kcal/mol relative to the reactant
C -2.17 0.55 -0.77
C -1.37 -0.70 -0.99
C -0.14 -0.94 -0.54
C 0.68 -2.22 -0.45
C 1.43 -1.58 0.76
C 0.84 -0.25 0.34
F -0.91 0.85 2.62
C 1.29 1.01 0.49
C 0.77 2.22 -0.22
H -1.74 1.17 0.01
H -3.18 0.29 -0.46
H -2.25 1.14 -1.68
H -1.85 -1.50 -1.54
H 0.13 -3.14 -0.26
H 1.34 -2.36 -1.30
H 1.03 -1.94 1.71
H 2.52 -1.66 0.77
H 2.13 1.16 1.15
H -0.27 0.66 1.98
H 0.14 1.94 -1.07
H 0.18 2.86 0.44
H 1.60 2.81 -0.59

Bond lengths, start to saddle to product (Å; atoms in order): C6–F7 1.39, 2.08, 3.09; C8–H19 1.09, 1.25, 2.18; F7–H19 2.57, 1.38, 0.93